Isomers by computed energy, kJ/mol (gas phase, no zero-point energy; best shapes found; machine-learned potential)

isomer,energy
OB(O)C=C=C1CCCC1,0
C=CCC(=C)/C=C/B(O)O,37 ± 3
C=C1CC1(C)/C=C/B(O)O,110 ± 3
C=C=CC(CC=C)B(O)O,114 ± 3

isomer,energy
COC1OC=CN=C1S,0
COC1OCC=NC1=S,19 ± 3
COC1=C(S)N=CCO1,29 ± 3
CO/C=C(S)\N=C/C=O,71 ± 3
COC1S/C1=N/CC=O,81 ± 3
CO[C@@H]1[O+]=CC=N[C@@H]1[S-],194 ± 9

isomer,energy
C=C(/C=C\ON=O)SC,0
CSC1=CC=[N+]([O-])OC1,0
C=C(/C=C\[N+](=O)[O-])SC,10 ± 3
CS[C@@]12C[C@@H]1C=[N+]([O-])O2,38 ± 3
C=C(C=C=[N+]([O-])O)SC,147 ± 3

isomer,energy
CC1CC=CCC1,0
C/C=C/C=C(C)C,57 ± 1
C/C=C\C=C(C)C,61 ± 1
C=C/C=C/C(C)C,72 ± 1
C/C=C/[C@@H]1C[C@H]1C,105 ± 1
C=C[C@H]1C[C@@H](C)C1,105 ± 1
C/C=C\[C@@H]1C[C@H]1C,109 ± 1
C/C=C\[C@@H]1C[C@@H]1C,116 ± 1
CC(C)C1C=CC1,120 ± 1
CC(C)C=C1CC1,156 ± 1

isomer,energy
C[C@@H](Cl)[C@](Cl)(CN)C(=O)C=S,0
C[C@@H](Cl)[C@](Cl)(CN)[C@@H]1OC1=S,60 ± 3
C[C@@H](Cl)[C@]1(Cl)C[NH2+][C@@]2([S-])O[C@@H]12,86 ± 3

isomer,energy
N#COC1=NS[C@@H]2CC[C@@H]2S1,0
N#CO/C(S)=N/SC1C=CC1,95 ± 3
N#CO/C(=N/S)SC1C=CC1,108 ± 3

isomer,energy
C=NCCC(C=N)OC,0
C=NCC/C(=C\N)OC,2 ± 3
C/N=C\CC(C=N)OC,2 ± 3
COC1=CNN(C)CC1,38 ± 3
COC1=C[N-][NH+](C)CC1,147 ± 3
COC1=C[NH2+]N(C)C[CH-]1,238 ± 3

isomer,energy
C/C=N\OCC#CC=O,0
CCN1OCC1=C=C=O,9 ± 3
CCN1O[C@@H]2C(=C=O)[C@@H]21,88 ± 3
CCN1OC=C1C#CO,114 ± 3

isomer,energy
C=CC1=C(C)C(=O)C1,0
C=C=C(C)C(C)=C=O,71 ± 2
C=C=C1CC(O)=C1C,124 ± 1
C=C=C(O)CC#CC,170 ± 1
C=CC1=C(C)C(O)=C1,194 ± 1

isomer,energy
N=CC(=S)CCl,0
N=CC1(Cl)CS1,12 ± 2
C=C(Cl)SC=N,19 ± 2
N=C=C(Cl)CS,56 ± 2
SCC1(Cl)C=N1,98 ± 2
C=[S+][C-](Cl)C=N,126 ± 2
N=C[C-]1C[S+]1Cl,164 ± 2